Calculated reaction energies (gas phase, no zero-point energy; reactants and products apart; closed-shell steps only; machine-learned potential)

Reactant: CC(Cl)C(=N)N
Product: CC1NC1=N.Cl
Reaction energy: 199 ± 2 kJ/mol

Reactant: CC(Cl)C(=N)N
Product: C=CC(=N)N.Cl
Reaction energy: 79 ± 2 kJ/mol

Reactant: CC(Cl)C(=N)N
Product: CC(Cl)=C(N)N
Reaction energy: 33 ± 2 kJ/mol

Reactant: CC(Cl)C(=N)N
Product: C=CC(N)(N)Cl
Reaction energy: 55 ± 2 kJ/mol

Reactant: CC(Cl)C(=N)N
Product: CC1N=C1N.Cl
Reaction energy: 178 ± 2 kJ/mol

Reactant: CC(Cl)C(=N)N
Product: CC(Cl)C#N.N
Reaction energy: 60 ± 2 kJ/mol

Reactant: CC(Cl)C(=N)N
Product: CCCl.N=C=N
Reaction energy: 94 ± 2 kJ/mol

Reactant: CC(Cl)C(=N)N
Product: CCCl.N#CN
Reaction energy: 80 ± 2 kJ/mol

Reactant: CC(C)=C/C=C(/C)O
Product: CC(=O)/C=C\C(C)C
Reaction energy: -17 ± 1 kJ/mol

Reactant: CC(C)=C/C=C(/C)O
Product: C=C(C)/C=C\C(C)O
Reaction energy: 46 ± 1 kJ/mol

Reactant: CC(C)=C/C=C(/C)O
Product: CC1(C)C=CC1(C)O
Reaction energy: 65 ± 2 kJ/mol

Reactant: CC(C)=C/C=C(/C)O
Product: CC(=O)C=C=C(C)C.[H][H]
Reaction energy: 157 ± 1 kJ/mol

Reactant: Cl[C-]1C2O[S+]12.FC1=CN=CC1
Product: F[C@@]12C=N[C@@H](C1)[C@@]1(Cl)SO[C@H]12
Reaction energy: -154 ± 3 kJ/mol

Reactant: Cl[C-]1C2O[S+]12.FC1=CN=CC1
Product: F[C@@]12C=N[C@@H](C1)[C@@H]1OS[C@@]12Cl
Reaction energy: -145 ± 3 kJ/mol

Reactant: Cl[C-]1C2O[S+]12.FC1=CN=CC1
Product: F[C@@]12C=N[C@@H](C1)OC=C(Cl)S2
Reaction energy: -217 ± 3 kJ/mol

Reactant: Cl[C-]1C2O[S+]12.FC1=CN=CC1
Product: FC1=CC=N[C@@H]1[C@H]1OS[C@@H]1Cl
Reaction energy: -130 ± 3 kJ/mol

Reactant: CN1CNC(F)CC1=S
Product: CN1CNC=CC1=S.F
Reaction energy: 46 ± 3 kJ/mol

Reactant: CN1CNC(F)CC1=S
Product: CN1CN=CCC1=S.F
Reaction energy: 47 ± 3 kJ/mol

Reactant: CN1CNC(F)CC1=S
Product: CN1CNC(F)C=C1S
Reaction energy: 66 ± 3 kJ/mol

Reactant: CN1CNC(F)CC1=S
Product: C/N=C/NC(F)CC=S
Reaction energy: 94 ± 3 kJ/mol

Reactant: CN1CNC(F)CC1=S
Product: C[NH+]1CNC(F)C=C1[S-]
Reaction energy: 121 ± 3 kJ/mol

Reactant: CN1CNC(F)CC1=S
Product: CC(=S)N(C)C/N=C\F
Reaction energy: 66 ± 3 kJ/mol

Reactant: CN1CNC(F)CC1=S
Product: CC(=S)N(C)C/N=C/F
Reaction energy: 62 ± 3 kJ/mol